Lowest calculated barriers found (gas phase, electronic energies; products apart; closed-shell steps only; from a machine-learned potential)

CP(C)Cc1cccc(CCl)c1
→ CP1CC2=CCC=C(CCl)C2C1: barrier 91.0 ± 0.8 kcal/mol   energy change 16.6 ± 0.9 kcal/mol
→ CP1CC2=C[C@@H](CCl)C=C[C@@H]2C1: barrier 92.1 ± 0.8 kcal/mol   energy change 18.5 ± 0.9 kcal/mol

---

OOc1cccc(CC2CC2)c1
→ OOC1=CCC=C2C[C@@H]3C[C@@H]3[C@@H]21: barrier 97.0 ± 0.5 kcal/mol   energy change 13.6 ± 0.5 kcal/mol
→ OO[C@@H]1C=C[C@@H]2C(=C1)C[C@@H]1C[C@@H]12: barrier 97.6 ± 0.5 kcal/mol   energy change 16.7 ± 0.5 kcal/mol

---

NC1(/C=C\O)CCC1
→ CCC/C(N)=C/C=O: barrier 44.0 ± 0.6 kcal/mol   energy change -24.1 ± 0.6 kcal/mol
→ NC1(CC=O)CCC1: barrier 71.5 ± 0.6 kcal/mol   energy change -4.2 ± 0.6 kcal/mol
→ OCC1NC12CCC2: barrier 92.9 ± 0.6 kcal/mol   energy change 18.9 ± 0.6 kcal/mol

---

BCC(=S)C(C)Cl
→ B/C=C(\S)C(C)Cl: barrier 40.2 ± 0.5 kcal/mol   energy change -1.6 ± 0.5 kcal/mol
→ BCC(Cl)C(C)=S: barrier 50.5 ± 0.5 kcal/mol   energy change 1.6 ± 0.5 kcal/mol

---

CCN(O)/C=N\C
→ C=N/C=N/CC.O: barrier 55.6 ± 2.1 kcal/mol   energy change -23.0 ± 0.5 kcal/mol

---

COCOC1=[NH+]C(=O)C([SiH3])=C1
→ COCOC1=[NH+]C(=O)[C@@H]2[SiH2][C@H]12: barrier 45.1 ± 0.8 kcal/mol   energy change -3.2 ± 0.8 kcal/mol

---

CCOCC(=C=N)N(C)N
→ C=C(C#N)N(C)N.CCO: barrier 43.8 ± 0.7 kcal/mol   energy change -16.3 ± 0.7 kcal/mol
→ C=NN.CCOCC#CN: barrier 63.4 ± 0.7 kcal/mol   energy change 19.5 ± 0.7 kcal/mol
→ CCOCC1(N(C)N)C=N1: barrier 65.0 ± 0.7 kcal/mol   energy change 9.8 ± 0.7 kcal/mol

---

C[C@@H](Cl)[C@H](C=O)/N=C(/O)Cl
→ C[C@@H](Cl)[C@H](C=O)N=C=O.Cl: barrier 28.4 ± 0.7 kcal/mol   energy change -4.0 ± 0.7 kcal/mol
→ C[C@@H](Cl)[C@H](C=O)NC(=O)Cl: barrier 35.8 ± 0.7 kcal/mol   energy change -19.1 ± 0.7 kcal/mol
→ C[C@@H](Cl)C1=N[C@](O)(Cl)OC1: barrier 50.9 ± 0.7 kcal/mol   energy change -5.8 ± 0.7 kcal/mol
→ C=CCl.O=C/C=N/C(O)Cl: barrier 66.3 ± 0.7 kcal/mol   energy change 36.2 ± 0.7 kcal/mol
→ C[C@@H](Cl)C1=CO[C@@](O)(Cl)N1: barrier 69.5 ± 0.8 kcal/mol   energy change -0.3 ± 0.7 kcal/mol
→ CC(Cl)C(=C\O)/N=C(/O)Cl: barrier 71.4 ± 0.7 kcal/mol   energy change 6.2 ± 0.7 kcal/mol

---

N=C[BH-](C1CO1)[S+](CN)C1CO1
→ C=N.[NH2+]=C[BH-](SC1CO1)C1CO1: barrier 14.1 ± 0.8 kcal/mol   energy change 3.7 ± 0.8 kcal/mol
→ N=C/[B-](=C/CO)[S+](CN)C1CO1: barrier 59.6 ± 0.8 kcal/mol   energy change -7.1 ± 0.8 kcal/mol
→ N=C[BH-](C1CO1)[S+](CN)CC=O: barrier 60.7 ± 2.2 kcal/mol   energy change -21.7 ± 0.8 kcal/mol
→ N=C[BH-](CC=O)[S+](CN)C1CO1: barrier 62.5 ± 2.2 kcal/mol   energy change -24.4 ± 0.8 kcal/mol

---

O=C1CSCCC1NS
→ C=C(O)C(CC=S)NS: barrier 62.4 ± 0.6 kcal/mol   energy change 27.2 ± 0.6 kcal/mol
→ CCC(NS)C(=O)C=S: barrier 80.1 ± 2.1 kcal/mol   energy change 21.5 ± 0.6 kcal/mol

---

CC(=O)Cc1cccc(CS(C)=O)c1
→ C=C1C=CC=C(CC(C)=O)C1.C=S=O: barrier 56.6 ± 1.0 kcal/mol   energy change 48.7 ± 1.0 kcal/mol

---

Cc1cccc(CCO)c1
→ C=Cc1cccc(C)c1.O: barrier 69.5 ± 0.4 kcal/mol   energy change 11.0 ± 0.4 kcal/mol
→ OCCC1=C[C@@H]2C[C@@H]2C=C1: barrier 90.6 ± 2.1 kcal/mol   energy change 39.1 ± 0.4 kcal/mol
→ C=O.Cc1cccc(C)c1: barrier 92.6 ± 0.4 kcal/mol   energy change 19.6 ± 0.4 kcal/mol
→ C[C@@H]1C=C[C@H]2OCCC2=C1: barrier 96.2 ± 0.5 kcal/mol   energy change 30.1 ± 0.4 kcal/mol